Calculated reaction energies (gas phase, electronic energies; products apart; ±0.5 kcal/mol)

product, reaction energy (kcal/mol)

Start: CC1(O)CC2(CC2)O1
CC(=O)CC1(O)CC1	-16
C=C(C)O.O=C1CC1	24  (retro-[2+2] cycloaddition)
C=C1CC1.CC(=O)O	2  (retro-[2+2] cycloaddition)
CC(=O)OC1(C)CC1	-25
C.O=C1CC2(CC2)O1	-1  (loss of methane)